Ring opening: 15 computed examples (gas phase, electronic energies)

(barrier; kJ/mol)
CP1C=CC2CC(O)=C2C1>>C=C(O)C1=CC=CP(C)C1  125 ± 3
CN[C@]1(N)SC(=O)[C@@H](O)C1=N>>CNC(=[NH2+])C(=N)C(O)C([O-])=S  91 ± 3
CNOC1=C(C)OC1>>C=C(ONC)C(C)=O  116 ± 2
CC(=C=O)[C@]1(C)O[C@@H]2CN=C21>>C=NC1=COC1(C)C(C)=C=O  82 ± 3
CO[C@]12NN1O[C@@H]2C#N>>CO[C@@]1([C@H]([O-])C#N)N=[NH+]1  148 ± 9
CC1(S)C=CC=CS1>>C/C(S)=C\C=C/C=S  124 ± 3
S=CCC1=CCN1>>C=CC(=N)CC=S  125 ± 2
COC1=C(N)CC1(C)Cl>>C=C(N)/C(OC)=C(\C)Cl  145 ± 3
CCCCC1(C)CN1O>>[CH2-]/[N+](O)=C(/C)CCCC  186 ± 3
C=C1CC(CS)=N1>>C=C=NC(=C)CS  170 ± 2
C[C@H]1NN=C1[C@H](C)S>>C/C=C(\N=N)C(C)S  163 ± 2
S=C[C@]1(Cl)C=C2SC[C@H]21>>S=C/C(Cl)=C/C1=CCS1  84 ± 3
C=C1N2C(=O)C12N=N>>C=C1N=C([O-])C1=[N+]=N  86 ± 9
CC#COC1=C(C)NO1>>CC#COC(=O)C(C)=N  60 ± 3
CCC(C)C1=CCC1=O>>C=CC(=C=O)C(C)CC  125 ± 2